Computed reactions and their energies (gas phase, no zero-point energy; products in contact; ±2 kJ/mol)

product, reaction energy (kJ/mol)

Start: CC(=[OH+])C#N
[C-]#[N+]C(C)=[OH+]	44
CC(=O)C#[NH+]	-26
N#CC1C[OH+]1	115
C=C([OH2+])C#N	79
C=C(O)C#[NH+]	-26

* * *

Start: [OH+]=CCc1cccs1
O=CCC1=[S+]C=CC1	4
O/C=C/C1C=CC=[S+]1	22
O/C=C\c1ccc[sH+]1	59
C1=C[C@H]2[C@H]3[CH+][C@@]23S1.O	141
O[C]CC1=[S+]CC=C1	170
[OH+]=CC/C=C1/C=CS1	169